Retro-[2+2] cycloaddition, calculated barrier and reaction energy (gas phase, no zero-point energy; products apart; closed-shell steps only; machine-learned potential)

(barrier, reaction energy; kJ/mol)
NCC[C@@H]1OC[C@@H]1N=O | C=O.NCC/C=C\N=O | 226 ± 3 | +33 ± 3
N[C@@]1(Cl)S[C@@H]2C[C@@H]21 | C1=CC1.NC(=S)Cl | 328 ± 2 | +149 ± 2
COCCN1COC1 | C=NCCOC.C=O | 168 ± 2 | +13 ± 2
CC1NCN1C#N | C=NC#N.CC=N | 134 ± 2 | +38 ± 2
C[C@]1(N)O[C@@H](O)O1 | CC(N)=O.O=CO | 78 ± 2 | -83 ± 2
C=C[C@@H]1N(C)O[C@@]1(C)O | C=C/C=N/C.CC(=O)O | 176 ± 9 | -191 ± 3
C[C@@H]1[C@H](O)[C@H](C)[C@@H]1F | C/C=C\F.C/C=C\O | 297 ± 9 | +86 ± 2
CO/N=C1/SCC1(Cl)Br | C=C(Cl)Br.CON=C=S | 282 ± 9 | +110 ± 3
CC1=CC(C)N1[SiH3] | C#CC.C/C=N/[SiH3] | 368 ± 9 | +110 ± 2
B[C@@H]1CO[C@H]1F | BC=C.O=CF | 190 ± 2 | -22 ± 2
C[C@@H]1O[C@H]2C[C@@](N)(S)[C@@H]12 | CC=O.NC1(S)C=CC1 | 276 ± 3 | +48 ± 3
CC1(Cl)OON1N | CC(=O)Cl.NN=O | 71 ± 9 | -292 ± 2